Computed activation energies (electronic energies, gas phase; closed-shell steps only)

reaction, barrier (kcal/mol)
CC(C)C#N >> C=CC.[C-]#[NH+]  96.2 ± 0.4
CC(C)C#N >> CC1CC1=N  114.7 ± 0.4
N#CCCCC(=O)O >> C=C(O)O.C=CC#N  68.1 ± 0.6
N#CCCCC(=O)O >> OC1(O)CCC=C=N1  74.8 ± 0.6
N#CCCCC(=O)O >> N#CCCC=C(O)O  75.8 ± 0.6
N#CCCCC(=O)O >> CCCC#N.O=C=O  78.4 ± 0.6
N#CCCCC(=O)O >> N#CCCC=C=O.O  79.8 ± 0.6
N#CCCCC(=O)O >> N=C1CCC=C(O)O1  84.5 ± 0.6
N#CCCCC(=O)O >> O=C1CCCC(O)=N1  87.0 ± 0.6
N#CCCCC(=O)O >> N=C=CCCC(=O)O  95.5 ± 0.6
N#CCCCC(=O)O >> N=C1CCC1C(=O)O  98.1 ± 0.6
CC(C#N)[Si](C)(C)C >> CC=C=N[Si](C)(C)C  54.2 ± 0.6
CC(C#N)[Si](C)(C)C >> C=[Si](C)C.CC=C=N  76.8 ± 0.6
CC(C#N)[Si](C)(C)C >> C.CC(C#N)=[Si](C)C  84.0 ± 0.6
CC(C#N)[Si](C)(C)C >> CC(=C=N)[Si](C)(C)C  88.2 ± 0.6
CC(C#N)[Si](C)(C)C >> C[Si](C)(C)C1CC1=N  113.2 ± 0.6
CC(=O)C(C)C#N >> C/C(O)=C(/C)C#N  64.7 ± 0.5
CC(=O)C(C)C#N >> C/C(O)=C(\C)C#N  65.6 ± 0.5
CC(=O)C(C)C#N >> C=C(O)C(C)C#N  70.7 ± 0.5
CC(=O)C(C)C#N >> C=C=O.CC=C=N  75.2 ± 0.5
CC(=O)C(C)C#N >> C=CC#N.CC=O  81.7 ± 0.5
CC(=O)C(C)C#N >> CC(=O)C(C)=C=N  82.2 ± 0.5
CC(=O)C(C)C#N >> C.CC(=C=O)C#N  85.2 ± 0.5
CC(=O)C(C)C#N >> C=C=O.CCC#N  90.4 ± 0.5
CC(=O)C(C)C#N >> [C-]#[N+]CCC(C)=O  113.2 ± 0.5
CC(=O)NC(C)C#N >> C/C(O)=N\C(C)C#N  45.3 ± 0.6
CC(=O)NC(C)C#N >> C=CC#N.CC(=N)O  61.9 ± 0.6
CC(=O)NC(C)C#N >> C/C=N\C(C)=O.[C-]#[NH+]  62.5 ± 0.6
CC(=O)NC(C)C#N >> C=C(O)NC(C)C#N  68.1 ± 0.6
CC(=O)NC(C)C#N >> C.CC(C#N)N=C=O  86.2 ± 0.6
CC(=O)NC(C)C#N >> CC(=O)N1C(=N)C1C  88.1 ± 0.6
CC(=O)NC(C)C#N >> C.CC(=O)/N=C\C#N  107.9 ± 0.6
CSCC(C#N)C=O >> CSC/C(C#N)=C\O  47.4 ± 0.6
CSCC(C#N)C=O >> C=O.CS/C=C/C#N  69.4 ± 0.6
CSCC(C#N)C=O >> CSCCC#N.[C-]#[O+]  73.0 ± 0.6
CSCC(C#N)C=O >> N#C[C@H]1CSC[C@@H]1O  77.4 ± 0.6
CSCC(C#N)C=O >> CSCC1(C=O)C=N1  77.6 ± 2.1